Calculated relative energies of isomers, kcal/mol (gas phase, electronic energies; best shapes found)

isomer,energy
C[C@H]1PCC(=C=O)[C@@H]1Br,0.0
CCC1(Br)PCC1=C=O,16.8 ± 0.6
C/C=C(\Br)C(=C=O)CP,19.6 ± 0.6

isomer,energy
O=C1C(O)=COCC1(F)F,0.0
O=C1COCC(F)(F)C1=O,7.9 ± 0.7
C=C(O)C(=O)C(F)(F)C=O,13.4 ± 0.7

isomer,energy
COCC1=CCCC1CC=O,0.0
COCC1=CCC/C1=C/CO,9.5 ± 0.4
COCC1=CCC[C@H]1[C@H]1CO1,21.7 ± 0.4

isomer,energy
C/C(=C/O)C(=O)N(C)[SiH3],0.0
C/C(C=O)=C(/O)N(C)[SiH3],5.6 ± 0.6
C/N=C(\O)C(C)([SiH3])C=O,22.1 ± 0.6

isomer,energy
C=CC1=C[BH2-][S+]=NC1=N,0.0
N=CC1=CCBC1N=S,2.4 ± 2.1
C=CC(=C=N)C1[BH2-][S+]=N1,29.1 ± 0.7

isomer,energy
C=CN=C=C=C=O,0.0
C=NC=C=C=C=O,24.1 ± 0.5
O=C=C=CC1C=N1,34.6 ± 0.5
O=CC#CC1C=N1,38.0 ± 0.5
O=C=C=C1C2CN12,45.0 ± 0.5

isomer,energy
C[C@H]1CCO[C@H]1O[SiH2]P,0.0
C=C[C@H](C)[C@@H](O)O[SiH2]P,11.8 ± 0.6
C/C(=C/O[SiH2]P)CCO,16.7 ± 0.6

isomer,energy
O=N/C=N/O[SiH3],0.0
O=N/C([SiH3])=N/O,17.1 ± 0.5
O=NO/N=C/[SiH3],24.7 ± 0.5
O=NC([SiH3])N=O,35.7 ± 0.4

isomer,energy
CS(=O)(=O)C1CCC=C1C(F)(F)F,0.0
C=S(=O)(O)C1CCC=C1C(F)(F)F,44.3 ± 0.9
CS(=O)(O)=C1CCC=C1C(F)(F)F,44.5 ± 0.9
CS1(=O)=CC(C(F)(F)F)=CCCO1,46.7 ± 0.9

isomer,energy
CC(C)(C)OCN(N)C=S,0.0
CC(C)(C)OCN([NH3+])[C-]=S,66.7 ± 0.7
CC(C)(C)O[CH-]N([NH3+])C=S,67.7 ± 0.7